Addition, calculated barrier (gas phase, electronic energies; relative to separate molecules; closed-shell steps only)

barrier in kJ/mol
- C1=N[C@@H]2O[C@@H]2C1.O=C1NCCO1 → C1COC(O[C@@H]2C[C@H]3O[C@H]3N2)=N1: 72 ± 4
- O=C1BNC1=O.S=CCC1CO1 → O=C1NB[C@@]1(O)S/C=C\[C@H]1CO1: 75 ± 4
- C=CC1(C)NO1.O=CN=O → CC1(CCON=C=O)NO1: 132 ± 9
- C=CC/N=N/N.N=CC1COC1 → CC(C/N=N/N)NC=C1COC1: 169 ± 4
- C=C(C=S)SC.FN1N2NN12 → C=C(CSN1N2N(F)N12)SC: 211 ± 3
- CNOCF.OC#CC(F)=S → CNOC(F)C(O)=C=C(F)S: 224 ± 3